Calculated reactions, lowest barriers found (electronic energies, gas phase; machine-learned potential, ±3 kJ/mol)

From [OH+]=C(C[SiH3])Cc1ccccc1

| product | reaction energy (kJ/mol) | barrier (kJ/mol) |
|---|---|---|
| c1ccc(CC2C[SiH2][OH+]2)cc1 | -48 | 127 |
| O=C(C[SiH3])CC1=CCC=C[CH+]1 | 107 | 142 |
| O/C(=C\C1C=C[CH+]C=C1)C[SiH3] | 188 | 231 |
| C/C(Cc1ccccc1)=[O+]\[SiH3] | -55 | 274 |